Isomers, calculated energies in kcal/mol (electronic energies, gas phase; best shapes found; ±0.6 kcal/mol)

| isomer | energy |
|---|---|
| CC(C)(F)C1COC(=S)O1 | 0 |
| CC(C)=C(F)COC(=O)S | 5 |
| C=C(C)C(F)COC(=O)S | 7 |
| CC1(C)OC(=S)OCC1F | 9 |
| C=C(C)C(F)COC(O)=S | 12 |

| isomer | energy |
|---|---|
| NB1C=C(S)CC1 | 0 |
| NB1CC[C@@H]2S[C@H]12 | 2 |
| NB1CCC(=S)C1 | 5 |
| CCB(N)C=C=S | 15 |
| CC/C(S)=C\B=N | 29 |
| C=C(S)CCB=N | 33 |
| C/C=C(S)\C=B\N | 48 |

| isomer | energy |
|---|---|
| C/N=C(/[C]O)C(C)OC | 0 |
| C/N=C(\[C]O)C(C)OC | 2 |
| COC(C)C1=C(O)N1C | 11 |

| isomer | energy |
|---|---|
| C=C(SC)C(O)(Cl)CC | 0 |
| CC/C(Cl)=C(/CO)SC | 4 |
| CC[C@@H](Cl)[C@]1(SC)CO1 | 16 |